Lowest calculated barriers found (gas phase, electronic energies; reactants and products apart; closed-shell steps only)

# N=C1COC1.O=N[C@@H]1O[C@H]1Cl
- O=N[C@H](N=C1COC1)[C@@H](O)Cl: reaction energy -1.67 ± 0.03 eV, barrier 1.78 ± 0.04 eV
# C[C@@H]1C(=O)[C@@]12OOOC2=O
- CC1C(=O)/C1=[O+]\[O-].O=C=O: reaction energy -0.79 ± 0.02 eV, barrier 0.62 ± 0.09 eV  (retro-[3+2] cycloaddition)
# CCSC(=O)SCC
- C=C.CCSC(O)=S: reaction energy 1.46 ± 0.02 eV, barrier 2.44 ± 0.02 eV  (loss of ethylene)
- CCOC(=S)SCC: reaction energy 0.64 ± 0.02 eV, barrier 2.75 ± 0.02 eV  ([1,3] shift of a group)
- C=C.CCSC(=O)S: reaction energy 1.23 ± 0.02 eV, barrier 3.20 ± 0.02 eV  (loss of ethylene)
# C=C=N/C(O)=C/C
- C=C=N.CC=C=O: reaction energy 0.70 ± 0.02 eV, barrier 2.07 ± 0.02 eV
- C#C/N=C(/O)CC: reaction energy -0.08 ± 0.02 eV, barrier 2.15 ± 0.02 eV  ([1,5] hydrogen shift)
- CC#CO.CC#N: reaction energy 0.75 ± 0.02 eV, barrier 2.45 ± 0.02 eV
- C=C=NC(=O)CC: reaction energy -0.65 ± 0.02 eV, barrier 2.63 ± 0.02 eV  ([1,3] hydrogen shift)